Ring opening, calculated (gas phase, no zero-point energy; closed-shell steps only; machine-learned potential)

barrier in kcal/mol
CC(C)(C)CC1C[OH+]1 | CC(C)(C)C[CH+]CO | 12.5 ± 0.3
CC1(O)NC(Cl)=C1CO | C/C(O)=C(/CO)C(=N)Cl | 13.8 ± 0.6
CC[C@]1(C)C=C(C[C@H](C)O)O1 | CC/C(C)=C\C(=O)CC(C)O | 26.2 ± 0.5
C=C[C@]12N[C@H]1CO2 | C=CC1=[NH+][CH-]CO1 | 28.1 ± 2.1
N/C(C#CCl)=C1/NCO1 | C=[NH+]/C([O-])=C(/N)C#CCl | 28.4 ± 0.6
CC1=C[C@H]2N[C@@]12CF | Cc1cc[nH]c1CF | 33.4 ± 2.1
CN1O[C@]12C[C@H](Cl)CO2 | C/[N+]([O-])=C1/CC(Cl)CO1 | 35.3 ± 0.7
C/C=C1/CN=C1/C(F)=N/C | C=NC(=C=CC)/C(F)=N/C | 41.1 ± 0.7
CC1=C(F)NCC=N1 | C=C/N=C(/C)C(=N)F | 51.0 ± 0.6
CN1C=CC(C)(C)C1(C)CO | CC(C)=C[CH-]/[N+](C)=C(/C)CO | 74.3 ± 2.1